Easiest reactions found, calculated (gas phase, no zero-point energy; products apart; closed-shell steps only)

From O=C1CNC(O)(Cl)C1=O

| product | barrier (kcal/mol) | reaction energy (kcal/mol) | kind |
|---|---|---|---|
| Cl.O=C1CNC(=O)C1=O | 14.9 ± 0.6 | +0.9 ± 0.7 | loss of hydrogen chloride |
| Cl.O=C1CN=C(O)C1=O | 22.9 ± 0.6 | +7.8 ± 0.6 | loss of hydrogen chloride |
| NCC(=O)C(=O)C(=O)Cl | 42.4 ± 0.6 | +5.1 ± 0.6 |  |
| O=C1C(O)=CNC1(O)Cl | 82.9 ± 0.7 | -0.9 ± 0.6 | [1,3] hydrogen shift |
| O=C1[C@@](O)(Cl)N2C[C@@]12O | 86.9 ± 0.6 | +34.7 ± 0.6 |  |

From CSC1CCNNP1F

| product | barrier (kcal/mol) | reaction energy (kcal/mol) | kind |
|---|---|---|---|
| CSC1=PNNCC1.F | 60.4 ± 0.6 | +35.0 ± 0.6 | loss of hydrogen fluoride |
| CSC1CCNN=P1.F | 65.0 ± 0.6 | +33.8 ± 0.6 | loss of hydrogen fluoride |
| CSC(CC=N)P(N)F | 81.5 ± 0.7 | -17.6 ± 0.7 |  |
| C=NNP(F)C(C)SC | 103.8 ± 0.6 | +8.9 ± 0.6 |  |

From C=C(SCC)C(N)=O

| product | barrier (kcal/mol) | reaction energy (kcal/mol) | kind |
|---|---|---|---|
| C=C.CC(=S)C(N)=O | 45.3 ± 0.6 | +22.6 ± 0.6 | loss of ethylene |
| C=C(SCC)C(=N)O | 48.9 ± 0.6 | +12.4 ± 0.6 | [1,3] hydrogen shift |
| CCSC1(C)OC1=N | 57.1 ± 0.6 | +34.9 ± 0.6 |  |
| C=C=C(N)O.CC=S | 69.1 ± 0.6 | +64.7 ± 0.6 |  |
| CCCC(=S)C(N)=O | 71.6 ± 2.1 | -3.4 ± 0.6 | [1,3] shift of a group |
| N/C(O)=C1/CCCS1 | 72.4 ± 0.6 | +5.6 ± 0.6 |  |
| C=CSCC.N=C=O | 81.7 ± 0.6 | +18.4 ± 0.6 | loss of isocyanic acid |